Calculated reactions, lowest barriers found (electronic energies, gas phase; relative to separate molecules; from a machine-learned potential, ±0.03 eV)

Reactant: C=CN(C)C.N=C=NCN
Product: CC(C(=N)/N=C\N)N(C)C
Barrier: 1.85 eV
Reaction energy: -1.57 eV

Reactant: C=CN(C)C.N=C=NCN
Product: CC(NCN=C=N)N(C)C
Barrier: 2.08 eV
Reaction energy: -0.69 eV

Reactant: C=CN(C)C.N=C=NCN
Product: CN(C)CCNCN=C=N
Barrier: 2.64 eV
Reaction energy: -0.60 eV

Reactant: C=CN(C)C.N=C=NCN
Product: CN(C)CCN=C=NCN
Barrier: 2.88 eV
Reaction energy: -0.50 eV